Isomers, calculated energies in kcal/mol (gas phase, no zero-point energy; best shapes found; machine-learned potential)

[C-]#[N+]C(C)C#CF < CC1=C=C(F)N=C1 < CC1(C#CF)C=N1 < CC1=C([C]F)C=N1
0, 8 ± 2, 16 ± 1, 46 ± 1

CCC1=C[C@H](O)[C@H](OC)C1 < CO/C=C/[C@H]1CC[C@@H](O)C1 < CCC(/C=C/OC)CC=O < CC[C@H]1[C@@H](C=O)[C@@H]1COC < CC[C@H]1[C@@H](C=O)[C@H]1COC ≈ CCC(/C=C/O)/C=C/OC
0, 3 ± 1, 10 ± 1, 16 ± 1, 17 ± 1, 17 ± 1

C/N=C(\CC(C)=O)OC < C/N=C(\CCC=O)OC < CN(C)C(=O)CC1CO1 < C/N=C(\C=C\CO)OC < C/N=C(\CC1CO1)OC
0, 6 ± 1, 11 ± 1, 17 ± 1, 29 ± 1

CC/C=C/C(=N/CC(=O)OC)OC < C=CCC/C(=N/CC(=O)OC)OC < COC(=O)C/N=C(/CC1CC1)OC
0, 3 ± 1, 8 ± 1

C=C(C)C/C(=N/CS(C)(=O)=O)OC < C=CCC/C(=N/CS(C)(=O)=O)OC < CO/C(CC1CC1)=N\CS(C)(=O)=O < CO/C(CC1CC1)=[NH+]\C=S(C)(=O)[O-] < C=S(=O)(O)C/N=C(/CC1CC1)OC
0, 4 ± 1, 9 ± 1, 39 ± 1, 57 ± 1

C/N=C(/CC(N)=O)OC < CN/C(=C\C(N)=O)OC < C/N=C1/CC(N)(O)CO1 < C/N=C(/CC(=N)O)OC ≈ C/N=C(/C=C(\N)O)OC
0, 2 ± 1, 6 ± 1, 14 ± 1, 14 ± 1